[R]C=CC(=O)OC with hydrogen bromide (addition): calculated barriers against R (gas phase, no zero-point energy; relative to separate molecules; lowest routes found; machine-learned potential)

R = trifluoromethoxy: Br.COC(=O)/C=C/OC(F)(F)F → COC(O)(Br)/C=C/OC(F)(F)F

barrier, reaction energy (kcal/mol)
2-furyl: 15.0 ± 0.8, 7.8 ± 0.9
2-oxopropyl: 15.2 ± 0.8, 7.2 ± 0.8
4-chlorophenyl: 15.8 ± 1.0, 7.3 ± 1.0
propynyl: 16.0 ± 0.7, 7.3 ± 0.7
chloromethyl: 16.4 ± 0.6, 7.1 ± 0.7
H: 17.1 ± 0.5, 7.3 ± 0.6
methoxycarbonyl: 17.7 ± 0.8, 6.2 ± 0.8
difluoromethyl: 18.0 ± 0.7, 6.7 ± 0.7
carboxy: 18.1 ± 0.7, 6.0 ± 0.7
isopropenyl: 19.1 ± 0.7, 8.0 ± 0.7
trifluoromethoxy: 19.4 ± 0.8, 8.4 ± 0.9